Calculated start, saddle point and product (gas phase, no zero-point energy; from a machine-learned potential, ±0.6 kcal/mol)

C/C=C1\C(C)=CC1(C)S → CC=C=C(C)/C=C(\C)S (ring opening)

Reactant (Å):
C -2.2 1.5 0.7
C -0.7 1.4 0.4
C -0.1 0.3 -0.1
C -0.4 -1.0 -0.5
C -1.7 -1.8 -0.6
C 0.9 -1.3 -0.9
C 1.4 0.0 -0.4
C 2.3 -0.0 0.9
S 2.1 1.1 -1.7
H -2.6 2.3 0.0
H -2.7 0.5 0.4
H -2.4 1.7 1.7
H -0.1 2.3 0.7
H -2.4 -1.3 -1.3
H -2.1 -1.9 0.4
H -1.5 -2.8 -1.0
H 1.4 -2.1 -1.3
H 2.5 1.0 1.3
H 3.3 -0.4 0.6
H 1.9 -0.6 1.6
H 3.2 1.4 -1.0

Transition state (Å), 38 kcal/mol above it:
C -2.3 1.8 0.2
C -0.9 1.4 0.6
C -0.4 0.2 0.2
C -0.4 -1.1 -0.3
C -1.4 -2.1 0.1
C 0.8 -1.1 -1.0
C 1.6 -0.0 -0.6
C 2.3 0.0 0.7
S 2.4 0.9 -1.9
H -2.4 2.6 -0.5
H -2.8 0.9 -0.3
H -2.9 2.0 1.1
H -0.3 2.1 1.1
H -2.3 -1.9 -0.4
H -1.6 -2.2 1.1
H -1.0 -3.1 -0.3
H 0.9 -1.7 -1.9
H 2.3 1.0 1.1
H 3.3 -0.3 0.6
H 1.8 -0.7 1.4
H 3.5 1.2 -1.2

Product (Å), at +5 kcal/mol:
C -2.4 1.9 1.1
C -1.2 1.0 1.4
C -0.8 -0.0 0.6
C -0.4 -1.0 -0.1
C -1.0 -2.4 -0.0
C 0.6 -0.8 -1.2
C 1.7 -0.1 -1.2
C 2.2 0.7 -0.0
S 2.6 0.1 -2.7
H -2.0 2.9 1.0
H -2.8 1.6 0.1
H -3.1 1.8 1.9
H -0.7 1.2 2.3
H -1.5 -2.7 -1.0
H -1.8 -2.4 0.8
H -0.3 -3.1 0.2
H 0.4 -1.4 -2.1
H 2.0 1.7 -0.1
H 3.3 0.6 0.1
H 1.7 0.4 0.9
H 3.8 0.2 -2.1

Bond lengths, start to saddle to product (Å; atoms in order): C3–C7 1.54, 2.17, 3.07


CO[C@H](N)O[C@H](C)O → CC(O)O.COC=N

Reactant (Å):
C -0.1 -1.6 -2.1
O -1.2 -0.8 -1.7
C -1.1 -0.4 -0.4
N -2.4 0.3 -0.1
O 0.0 0.4 -0.2
C 0.5 0.4 1.1
C 1.5 1.6 1.2
O 1.1 -0.8 1.4
H -0.3 -2.0 -3.1
H 0.0 -2.4 -1.4
H 0.8 -1.0 -2.1
H -1.0 -1.2 0.3
H -2.4 1.1 -0.7
H -2.4 0.5 0.9
H -0.3 0.6 1.8
H 1.0 2.5 1.0
H 2.0 1.6 2.1
H 2.3 1.4 0.4
H 1.9 -0.9 0.8

Transition state (Å), 44 kcal/mol above it:
C 0.0 -2.0 -2.0
O -1.1 -1.1 -2.0
C -1.4 -0.6 -0.9
N -2.4 0.2 -0.7
O -0.4 1.1 0.3
C 0.4 0.8 1.4
C 1.6 1.7 1.6
O 1.0 -0.6 1.2
H 0.1 -2.4 -3.0
H -0.1 -2.8 -1.3
H 0.9 -1.5 -1.8
H -0.8 -0.9 0.0
H -2.8 0.5 -1.6
H -2.2 0.9 0.0
H -0.1 0.6 2.3
H 1.1 2.7 1.8
H 2.2 1.4 2.5
H 2.2 1.8 0.7
H 1.7 -0.4 0.6

Product (Å), at +1 kcal/mol:
C -0.3 -3.1 -1.9
O -1.2 -1.9 -2.0
C -0.8 -0.8 -1.4
N -1.5 0.2 -1.4
O -0.2 2.2 0.3
C 0.3 1.3 1.2
C 0.9 2.1 2.4
O 1.3 0.4 0.7
H -0.7 -3.8 -2.6
H -0.4 -3.4 -0.8
H 0.7 -2.8 -2.1
H 0.1 -0.9 -0.8
H -2.3 0.1 -1.9
H -0.7 1.6 -0.4
H -0.4 0.6 1.6
H 0.1 2.7 2.8
H 1.3 1.4 3.1
H 1.7 2.8 2.0
H 2.0 1.0 0.3

Bond lengths, start to saddle to product (Å; atoms in order): C3–O5 1.43, 2.32, 3.48; N4–H14 1.01, 1.03, 1.89; O5–H14 2.68, 1.85, 0.98


C#C[C@H]1CCC[C@H]1CN → C=C=CCCC/C=C\N

Reactant (Å):
C -0.7 -1.2 -2.6
C -1.0 -0.6 -1.5
C -1.3 0.0 -0.2
C -1.6 -1.0 0.8
C -0.3 -1.6 1.2
C 0.8 -0.5 1.0
C -0.0 0.7 0.4
C 0.8 1.6 -0.6
N 1.8 2.2 0.2
H -0.5 -1.7 -3.5
H -2.1 0.7 -0.4
H -2.3 -1.8 0.5
H -2.1 -0.5 1.7
H -0.0 -2.5 0.6
H -0.3 -2.0 2.3
H 1.5 -0.8 0.2
H 1.3 -0.2 1.9
H -0.4 1.3 1.2
H 1.1 1.0 -1.4
H 0.1 2.3 -1.0
H 2.3 2.9 -0.4
H 2.5 1.6 0.5

Transition state (Å), 55 kcal/mol above it:
C -0.3 -0.3 -2.3
C -1.2 -0.7 -1.4
C -1.5 -0.1 -0.2
C -1.6 -1.0 1.0
C -0.2 -1.5 1.4
C 0.6 -0.2 1.3
C -0.0 0.8 0.4
C 0.8 1.5 -0.5
N 2.2 1.3 -0.6
H -0.2 -0.7 -3.3
H -2.3 0.6 -0.2
H -2.3 -1.8 0.8
H -2.0 -0.4 1.9
H 0.1 -2.2 0.6
H -0.1 -2.0 2.3
H 1.7 -0.4 1.1
H 0.7 0.2 2.4
H -0.6 1.5 1.0
H 0.3 0.5 -2.0
H 0.5 2.5 -0.9
H 2.6 1.7 -1.4
H 2.5 0.4 -0.5

Product (Å), at +13 kcal/mol:
C -0.7 -0.2 -2.5
C -1.4 -0.3 -1.4
C -2.1 -0.5 -0.3
C -1.6 -1.1 1.0
C -0.1 -1.2 1.1
C 0.6 0.1 1.6
C 0.5 1.3 0.7
C 1.4 1.6 -0.2
N 2.6 0.9 -0.5
H -0.6 -1.0 -3.3
H -3.1 -0.1 -0.4
H -2.1 -2.0 1.1
H -2.0 -0.5 1.8
H 0.3 -1.5 0.1
H 0.1 -2.0 1.8
H 1.7 -0.2 1.8
H 0.2 0.3 2.6
H -0.4 1.9 0.9
H -0.1 0.7 -2.7
H 1.2 2.5 -0.7
H 2.9 1.1 -1.4
H 2.5 -0.0 -0.3

Changing bonds at start, saddle and product (Å; atoms numbered as listed): C3–C7 1.54, 1.80, 3.30; C8–H19 1.10, 1.84, 3.03; C1–H19 3.09, 1.14, 1.08